Loss of methane, calculated (gas phase, no zero-point energy; products apart; closed-shell steps only; machine-learned potential, ±0.6 kcal/mol)

reaction energy in kcal/mol
COC(N)(NO)C(C)=O | C.COC1(N)NOC1=O | 10.2
C[C@H](O)C#CC[C@H](C)N | C.CC(O)C#CCC=N | 18.0
C=CNC(C)C | C.C=C/N=C\C | 18.9
C/C(N)=N/C/N=C(\C)O | C.C/C(N)=N/CN=C=O | 4.0
CN1/C(=C/Cl)OCOC1(C)O | C.CN1C(=O)OCO/C1=C\Cl | -5.4